Isomers by computed energy, kcal/mol (gas phase, no zero-point energy; best shapes found; ±0.6 kcal/mol)

| isomer | energy |
|---|---|
| Cc1cc(O)oc1CN | 0 |
| CC1=C[C@@H]2NC[C@@]1(O)O2 | 12 |
| C/C(C=C=O)=C(/O)CN | 13 |
| C/C(C=C=O)=C(\O)CN | 14 |
| CC1=C[C]OC1(O)CN | 48 |

| isomer | energy |
|---|---|
| C=CC1(C)CSCN1 | 0 |
| C[C@@H]1N2CSC[C@@]12C | 4 |
| C/C=C(/C)CSC=N | 4 |
| C[C@@H]1N2CSC[C@]12C | 8 |
| C=C/C(C)=C/SCN | 9 |
| C=CC(C)(CS)N=C | 16 |
| C=CC(C)(C=S)NC | 21 |

| isomer | energy |
|---|---|
| COC(C)C(=N)CSN | 0 |
| COC(C)/C(C)=N\SN | 2 |
| C=C(NSN)C(C)OC | 7 |

| isomer | energy |
|---|---|
| C/C(C#N)=C/Br | 0 |
| C=C(C#N)CBr | 1 |
| N#CC1(Br)CC1 | 11 |
| [C-]#[N+]C(=C)CBr | 23 |
| N=C1C=C1CBr | 48 |
| C=C1C(=N)C1Br | 50 |
| BrCC12[C]N1C2 | 88 |